Computed reactant, transition state and product (gas phase, electronic energies; machine-learned potential, ±2 kJ/mol)

CPCOC(N)=C=N → CP1COC1(N)C=N

Start (Å)
C 1.277 -2.039 0.945
P 1.869 -0.921 -0.389
C 0.274 -0.687 -1.306
O -0.880 -0.462 -0.505
C -1.071 0.829 -0.090
N -2.223 0.943 0.709
C -0.256 1.829 -0.355
N 0.434 2.804 -0.693
H 0.349 -1.688 1.391
H 2.047 -2.115 1.711
H 1.118 -3.031 0.527
H 1.828 0.286 0.344
H 0.395 0.115 -2.039
H 0.073 -1.611 -1.847
H -3.067 0.861 0.158
H -2.240 1.813 1.220
H 1.141 3.048 0.004

Saddle point (Å), 86 kJ/mol above the start
C 1.228 -1.719 0.913
P 1.850 -0.813 -0.567
C 0.267 -0.856 -1.525
O -0.927 -0.472 -0.803
C -0.919 0.679 -0.132
N -2.106 0.927 0.501
C 0.218 1.417 0.176
N 0.387 2.693 0.156
H 0.476 -1.131 1.445
H 2.057 -1.920 1.589
H 0.779 -2.668 0.618
H 1.268 0.593 0.107
H 0.355 -0.213 -2.402
H 0.051 -1.873 -1.847
H -2.910 0.500 0.075
H -2.224 1.886 0.784
H 1.215 2.945 0.698

Product (Å), -100 kJ/mol from the start
C 0.295 -2.183 0.727
P 1.187 -0.883 -0.215
C 0.041 -0.753 -1.679
O -0.854 0.175 -1.037
C -0.021 0.551 0.109
N -0.691 0.591 1.342
C 0.608 1.880 -0.213
N 0.444 2.885 0.544
H -0.776 -2.181 0.530
H 0.469 -2.028 1.791
H 0.705 -3.153 0.452
H 1.170 1.907 -1.149
H 0.513 -0.309 -2.558
H -0.479 -1.665 -1.968
H -1.433 -0.088 1.392
H -1.020 1.524 1.555
H 0.908 3.707 0.163

Bond lengths, start to saddle to product (Å; atoms in order): P2–H12 1.41, 1.66, 2.94; P2–C5 3.43, 3.18, 1.90; C7–H12 2.69, 1.34, 1.09